Easiest reactions found, calculated (gas phase, electronic energies; products apart)

Reactant: BrC1=C2OC=C2O1
Product: O=C(Br)C1=C=CO1
Barrier: 62 ± 9 kJ/mol
Reaction energy: -126 ± 9 kJ/mol

Reactant: BrC1=C2OC=C2O1
Product: O=CC1=C=C(Br)O1
Barrier: 72 ± 9 kJ/mol
Reaction energy: -91 ± 9 kJ/mol

Reactant: BrC1=C2OC=C2O1
Product: C#COC(Br)=C=O
Barrier: 94 ± 2 kJ/mol
Reaction energy: -272 ± 2 kJ/mol

Reactant: BrC1=C2OC=C2O1
Product: O=C=COC#CBr
Barrier: 101 ± 2 kJ/mol
Reaction energy: -259 ± 2 kJ/mol

Reactant: CC(C)C[C@@H](C)N[C@@H](C)S
Product: CC(C)C[C@@H](C)[NH2+][C@@H](C)[S-]
Barrier: 138 ± 3 kJ/mol
Reaction energy: 82 ± 3 kJ/mol

Reactant: CC(C)C[C@@H](C)N[C@@H](C)S
Product: C/C=C\C(C)C.CC(N)S
Barrier: 332 ± 3 kJ/mol
Reaction energy: 84 ± 3 kJ/mol

Reactant: CC(C)C[C@@H](C)N[C@@H](C)S
Product: C.CC(C)CC(C)/N=C/S
Barrier: 456 ± 3 kJ/mol
Reaction energy: 54 ± 3 kJ/mol